Computed reactions, easiest found (gas phase, electronic energies; relative to separate molecules; products apart, ions in contact; closed-shell steps only)

**CS(=O)CCl**

| product | reaction energy (kcal/mol) | barrier (kcal/mol) |
|---|---|---|
| C[S+](O)[CH-]Cl | +28 ± 1 | 48 ± 1 |
| [CH2-][S+](O)CCl | +29 ± 1 | 51 ± 1 |
| CCS(=O)Cl | -12 ± 1 | 66 ± 1 |
| C[SH](=O)=CCl | +54 ± 1 | 71 ± 1 |
| [CH2-][S+](C)OCl | +62 ± 1 | 73 ± 1 |


**NCCCl.O=[O+][O-]**

| product | reaction energy (kcal/mol) | barrier (kcal/mol) |
|---|---|---|
| NC(CCl)OOO | -51 ± 1 | 16 ± 2 |
| [NH2+]=CCCl.[O-]OO | +7 ± 2 | 18 ± 2 |
| OOONCCCl | -18 ± 1 | 18 ± 1 |
| NCC(Cl)OOO | -49 ± 1 | 25 ± 2 |


**BO.COCCl**

| product | reaction energy (kcal/mol) | barrier (kcal/mol) |
|---|---|---|
| COC.OBCl | -34 ± 1 | 32 ± 1 |
| BOCOC.Cl | +2 ± 1 | 32 ± 1 |
| COC[OH+][BH2-]Cl | -3 ± 1 | 33 ± 1 |
| C[O+](C)[BH-](O)Cl | -42 ± 1 | 41 ± 1 |
| C[OH+][BH2-]OCCl | -8 ± 1 | 54 ± 1 |
| C.OBOCCl | -52 ± 1 | 58 ± 1 |
| CCl.COBO | -46 ± 1 | 61 ± 1 |
| B=O.COCCl.[H][H] | +14 ± 1 | 73 ± 1 |


**[BH3-]O/C(CC(C)C)=[O+]\C**

| product | reaction energy (kcal/mol) | barrier (kcal/mol) |
|---|---|---|
| BOC(CC(C)C)OC | -20 ± 1 | 16 ± 1 |
| BOC(=O)CC(C)C.C | -31 ± 1 | 54 ± 1 |
| [BH3-][OH+]/C(=C\C(C)C)OC | +34 ± 1 | 92 ± 1 |


**C=C/C=C/OC.OCCl**

| product | reaction energy (kcal/mol) | barrier (kcal/mol) |
|---|---|---|
| C=CCCOC.O=CCl | -6 ± 1 | 49 ± 1 |
| C=CCC(OC)OCCl | -15 ± 1 | 49 ± 1 |
| C/C=C\[C@@H](OC)[C@H](O)Cl | -20 ± 1 | 52 ± 1 |
| C=CC(Cl)COC.C=O | +5 ± 1 | 52 ± 1 |
| CO/C=C/[C@@H](C)[C@@H](O)Cl | -25 ± 1 | 53 ± 2 |


**C=CC(=C)OC.CCl**

| product | reaction energy (kcal/mol) | barrier (kcal/mol) |
|---|---|---|
| C/C=C(\CCCl)OC | -23 ± 1 | 57 ± 2 |
| CO/C(C)=C/CCCl | -23 ± 1 | 57 ± 2 |
| C=C/C(=C\C)OC.Cl | -5 ± 1 | 67 ± 1 |
| C=CC(CCCl)OC | -16 ± 1 | 81 ± 2 |